Loss of acetylene, calculated barrier and reaction energy (gas phase, electronic energies; products apart, ions in contact; closed-shell steps only)

barrier, reaction energy in kJ/mol
C=COC#CNC | C#C.CNC=C=O | 188 ± 2 | 13 ± 2
C=C=C(C=N)OC=C | C#C.C=CC(=O)C=N | 246 ± 2 | 31 ± 2
[OH+]=C/C=C\Cl | C#C.[OH+]=CCl | 269 ± 1 | 218 ± 2
C=CC/C=C\C=[OH+] | C#C.C=CCC=[OH+] | 270 ± 1 | 181 ± 2
C#CC(O)(S)CCC(=C)C | C#C.C=C(C)CCC(O)=S | 292 ± 3 | 30 ± 3
C#CC(O)(S)CCC(=C)C | C#C.C=C(C)CCC(=O)S | 310 ± 3 | 21 ± 3